Calculated barriers (electronic energies, gas phase; from a machine-learned potential, ±3 kJ/mol)

CNS/C(C#CF)=C\N
1. CN.N=CC(=S)C#CF; barrier 107 kJ/mol